Calculated barriers (gas phase, electronic energies)

Start: CC1=C(Cl)C2=NC2C1
1. [C-]#[N+]C1CC(C)=C1Cl; barrier 35.4 ± 0.6 kcal/mol
2. CC1=C(Cl)C(=N)C=C1; barrier 43.2 ± 0.6 kcal/mol
3. C=C1CC2NC2=C1Cl; barrier 63.3 ± 0.6 kcal/mol  ([1,5] hydrogen shift)

Start: C=C1C2=C(CC=N2)N1Cl
1. C=C=C1N=CC/C1=N\Cl; barrier 19.3 ± 0.6 kcal/mol  (ring opening)
2. C=C1C2=NCC=C2N1Cl; barrier 30.0 ± 0.6 kcal/mol  ([1,5] hydrogen shift)
3. ClCC1=NC2=C1N=CC2; barrier 35.6 ± 2.1 kcal/mol  ([1,3] shift of a group)
4. C=C1C2=NC=CC2N1Cl; barrier 36.0 ± 0.6 kcal/mol  ([1,5] hydrogen shift)